Easiest reactions found, calculated (gas phase, electronic energies; relative to separate molecules; from a machine-learned potential, ±3 kJ/mol)

product, barrier, reaction energy (kJ/mol)

# C=CO.S=C=NCc1ccco1
O=CC/C(S)=N\Cc1ccco1	92	-43  (addition)
O=CCC1CC=C(CN=C=S)O1	135	-73  (addition)
O=CC[C@H]1C=CO[C@@H]1CN=C=S	146	-73  (addition)
O=CCC1C=C(CN=C=S)OC1	153	-64  (addition)
CC(O)C(=S)/N=C/c1ccco1	166	-72  (addition)
C=COC1(CN=C=S)CC=CO1	220	-23  (addition)

* * *

# C=CO.FCN=C=S
O=CC/C(S)=N\CF	83	-50  (addition)
OCCC(=S)/N=C\F	152	-50  (addition)
OC1C/C(=N\CF)S1	162	-57  ([2+2] cycloaddition)
CC(O)C(=S)/N=C/F	186	-70  (addition)
OC1CS/C1=N/CF	208	-52  ([2+2] cycloaddition)

* * *

# C=CO.S=C=NCCl
O=CC/C(S)=N\CCl	81	-52  (addition)
OCCC(=S)/N=C\Cl	152	-46  (addition)
C=CO/C(S)=N\CCl	175	1  (addition)

* * *

# C=CO.OCN=C=S
O=CC/C(S)=N\CO	101	-47  (addition)
O/C=N\C(=S)CCO	160	-93  (addition)
CC(O)C(=S)/N=C/O	183	-104  (addition)

* * *

# C=CO.COCN=C=S
COC/N=C(/S)CC=O	102	-42  (addition)
CO/C=N\C(=S)C(C)O	160	-80  (addition)
C=CO/C(S)=N\COC	182	10  (addition)

* * *

# C=CO.CC(=O)CCN=C=S
CC(O)(CC=O)CCN=C=S	76	-84  (addition)
CC(=O)C/C=N\C(=S)CCO	149	-41  (addition)
CC(=O)C/C=N/C(=S)C(C)O	155	-52  (addition)
CC(=O)C/C=N/C(=S)CCO	155	-36  (addition)